Computed activation energies (electronic energies, gas phase; relative to the pair in contact; from a machine-learned potential, ±0.6 kcal/mol)

{"reactant": "CC#[O+].C[Si](C)(Cl)COC(F)(F)F", "reactions_kcal_mol": [{"product": "C/C(COC(F)(F)F)=[O+]/[Si](C)(C)Cl", "barrier": 45}]}
{"reactant": "C[Si](C)(Cl)CF.[CH2-]C#N", "reactions_kcal_mol": [{"product": "CC#N.[CH2-][Si](C)(Cl)CF", "barrier": 11, "type": "hydrogen transfer between molecules"}, {"product": "CC#N.C[Si](C)(Cl)[CH-]F", "barrier": 15, "type": "hydrogen transfer between molecules"}]}
{"reactant": "C#CCC[Si](C)(C)Cl.[Br-]", "reactions_kcal_mol": [{"product": "C[Si]1(C)C=C(Br)CC1.[Cl-]", "barrier": 23}]}
{"reactant": "C=CCC[Si](C)(C)Cl.[OH-]", "reactions_kcal_mol": [{"product": "C=CCC[Si]([CH2-])(C)Cl.O", "barrier": 5, "type": "hydrogen transfer between molecules"}]}
{"reactant": "COc1ccc(C[Si](C)(C)Cl)cc1.O=[N+]=O", "reactions_kcal_mol": [{"product": "C/[O+]=C1/C=CC(C[Si](C)(C)Cl)=CC1[N+](=O)[O-]", "barrier": 5, "type": "addition"}]}
{"reactant": "C[Si](C)(Cl)CCC#N.[Cl-]", "reactions_kcal_mol": [{"product": "C[Si](C)(Cl)CCCl.[C-]#N", "barrier": 54, "type": "substitution at carbon"}, {"product": "C#N.C=C[Si](C)(C)Cl.[Cl-]", "barrier": 67, "type": "loss of hydrogen cyanide"}]}
{"reactant": "C=[O+]C.CC[Si](C)(C)Cl", "reactions_kcal_mol": [{"product": "C[O+](C)CC[Si](C)(C)Cl", "barrier": 22, "type": "addition"}, {"product": "CC(Cl)[Si](C)(C)[O+](C)C", "barrier": 32}]}
{"reactant": "CC(C)C[Si](C)(C)Cl.[OH-]", "reactions_kcal_mol": [{"product": "O.[CH2-][Si](C)(Cl)CC(C)C", "barrier": 5, "type": "hydrogen transfer between molecules"}]}
{"reactant": "C=C[O-].C[Si](C)(Cl)CC#N", "reactions_kcal_mol": [{"product": "C=CO.C[Si](C)(Cl)[CH-]C#N", "barrier": 4, "type": "hydrogen transfer between molecules"}, {"product": "CC=O.C[Si](C)(Cl)[CH-]C#N", "barrier": 12, "type": "hydrogen transfer between molecules"}]}
{"reactant": "C[S-].C[Si](C)(Cl)CC#N", "reactions_kcal_mol": [{"product": "CS.C[Si](C)(Cl)[CH-]C#N", "barrier": 8, "type": "hydrogen transfer between molecules"}]}
{"reactant": "CC#[O+].C[Si](C)(Cl)CC1CC1", "reactions_kcal_mol": [{"product": "C/C(CC1CC1)=[O+]/[Si](C)(C)Cl", "barrier": 24}]}
{"reactant": "C#CCC[Si](C)(C)Cl.C[O-]", "reactions_kcal_mol": [{"product": "C#CCC[Si]([CH2-])(C)Cl.CO", "barrier": 5, "type": "hydrogen transfer between molecules"}]}